[1,3] hydrogen shift, calculated reaction energy and barrier (electronic energies, gas phase; closed-shell steps only)

(reaction energy, barrier; kcal/mol)
- CC(NCN)C(=O)CS → CC(NCN)/C(O)=C\S: 8.1 ± 0.6, 69.4 ± 0.6
- FCOC(=C=CNP)CS → FCO/C(=C\C=N\P)CS: -15.5 ± 0.7, 47.4 ± 0.7
- O=CC1NCCCO1 → O/C=C1/NCCCO1: 6.6 ± 0.6, 82.5 ± 0.6
- CCC(O)C=S → CC/C(O)=C\S: -1.9 ± 0.4, 62.2 ± 0.4
- CCC(C)=C=C(C)C(=O)C=O → C/C=C(C)/C=C(/C)C(=O)C=O: -6.0 ± 0.5, 64.8 ± 0.5
- CCOC(C)(S)N(C)C → CCOC(C)([S-])[NH+](C)C: 12.5 ± 0.6, 26.5 ± 0.6
- C=C(C=C=NC)/C=C/C → C=N/C=C/C(=C)/C=C/C: -5.0 ± 0.6, 78.9 ± 0.6
- O=CCCSCF → O/C=C/CSCF: 7.8 ± 0.5, 69.7 ± 0.5
- CN=C=NC#CN → C=N/C=N/C#CN: 1.8 ± 0.5, 77.8 ± 0.5
- C/C=C1\CC=C(O)C1O → C/C=C1\CCC(=O)C1O: -8.6 ± 0.4, 66.9 ± 0.4
- CN/N=C1\OCNC1O → CNNC1=C(O)NCO1: 20.4 ± 0.6, 82.8 ± 0.6
- CC1CC=C=C(O)C1 → CC1CC=CC(=O)C1: -51.8 ± 0.3, 20.8 ± 0.3